Computed reactions, easiest found (electronic energies, gas phase; closed-shell steps only)

Reactant: Cc1cccc([O-])c1
Product: Cc1[c-]c(O)ccc1
Barrier: 55.9 ± 0.3 kcal/mol
Reaction energy: 37.0 ± 0.3 kcal/mol

Reactant: Cc1cccc([O-])c1
Product: Cc1cc[c-]c(O)c1
Barrier: 56.7 ± 0.3 kcal/mol
Reaction energy: 38.3 ± 0.3 kcal/mol

Reactant: Cc1cccc([O-])c1
Product: [CH2-]c1cccc(O)c1
Barrier: 117.0 ± 0.3 kcal/mol
Reaction energy: 31.2 ± 0.3 kcal/mol

Reactant: Cc1cccc([O-])c1
Product: Cc1c[c-]cc(O)c1
Barrier: 144.5 ± 0.4 kcal/mol
Reaction energy: 48.9 ± 0.3 kcal/mol

Reactant: Cc1cccc([O-])c1
Product: Cc1[c-]ccc(O)c1
Barrier: 148.8 ± 2.0 kcal/mol
Reaction energy: 50.7 ± 0.3 kcal/mol